Calculated reactions, lowest barriers found (gas phase, electronic energies; products apart; closed-shell steps only; machine-learned potential, ±0.03 eV)

Start: CC#CC(C)N(C)NC

| product | barrier (eV) | reaction energy (eV) | kind |
|---|---|---|---|
| C=NC(C)C#CC.CN | 2.92 | -0.16 | loss of methylamine |
| C=N.CC#CC(C)NC | 3.02 | -0.07 |  |
| C/C=C1\C(C)N(C)N1C | 3.95 | -0.55 |  |